Calculated reaction path (gas phase, no zero-point energy; machine-learned potential, ±6 kJ/mol)

CC/N=C(\C)OC(C)O → CC=O.CCNC(C)=O (loss of acetaldehyde)

22
reactant, positions in Å
C -1.247 1.072 2.530
C -0.337 -0.099 2.195
N 0.213 0.050 0.858
C -0.304 -0.612 -0.097
C -1.458 -1.570 -0.042
O 0.181 -0.508 -1.351
C 1.387 0.271 -1.495
C 1.790 0.166 -2.938
O 1.175 1.599 -1.173
H -0.711 2.012 2.412
H -1.604 1.004 3.557
H -2.110 1.092 1.865
H -0.875 -1.042 2.323
H 0.503 -0.114 2.888
H -2.300 -1.139 0.495
H -1.764 -1.825 -1.051
H -1.162 -2.483 0.474
H 2.119 -0.181 -0.821
H 2.721 0.706 -3.090
H 1.017 0.607 -3.563
H 1.929 -0.877 -3.216
H 0.968 1.585 -0.227

22
transition state, 64 kJ/mol above the reactant
C -1.421 1.259 2.271
C -0.478 0.075 2.136
N 0.144 0.046 0.828
C -0.251 -0.726 -0.144
C -1.353 -1.734 -0.015
O 0.311 -0.662 -1.305
C 1.578 0.411 -1.389
C 1.752 0.553 -2.872
O 1.291 1.487 -0.723
H -0.891 2.189 2.072
H -1.836 1.305 3.278
H -2.243 1.183 1.560
H -1.005 -0.860 2.327
H 0.318 0.148 2.876
H -2.252 -1.283 0.398
H -1.565 -2.143 -0.997
H -1.043 -2.544 0.646
H 2.320 -0.262 -0.931
H 2.661 1.125 -3.055
H 0.906 1.098 -3.284
H 1.838 -0.419 -3.354
H 0.795 0.906 0.337

22
product, -17 kJ/mol relative to the reactant
C -1.769 0.991 2.034
C -0.680 -0.069 2.108
N 0.046 -0.223 0.864
C -0.260 -1.067 -0.149
C -1.349 -2.083 0.101
O 0.337 -1.027 -1.220
C 2.217 1.048 -1.392
C 1.972 1.285 -2.844
O 1.834 1.784 -0.507
H -1.345 1.948 1.734
H -2.250 1.115 3.002
H -2.529 0.716 1.303
H -1.102 -1.030 2.393
H 0.042 0.195 2.880
H -2.282 -1.605 0.396
H -1.501 -2.639 -0.817
H -1.059 -2.771 0.895
H 2.780 0.136 -1.147
H 2.919 1.277 -3.384
H 1.455 2.226 -3.000
H 1.371 0.455 -3.215
H 0.722 0.491 0.626

Changing bonds at start, saddle and product (Å; atoms numbered as listed): O6-C7 1.44, 1.66, 2.81; O9-H22 0.97, 1.31, 2.05; N3-H22 2.03, 1.18, 1.01


O=C(CO)OCl → C=[OH+].O=C=O.[Cl-]

9
reactant, positions in Å
O 0.360 0.027 1.548
C 0.363 -0.218 0.380
C -0.511 0.461 -0.649
O -1.458 1.279 -0.025
O 1.163 -1.124 -0.243
Cl 2.234 -1.917 0.795
H 0.144 1.034 -1.309
H -1.010 -0.300 -1.250
H -1.189 1.378 0.894

9
transition state, 138 kJ/mol above the reactant
O 0.445 0.159 1.589
C 0.555 -0.442 0.589
C -0.634 0.669 -0.805
O -1.622 1.153 -0.050
O 0.925 -1.274 -0.177
Cl 2.451 -2.672 0.961
H 0.207 1.313 -1.037
H -0.964 -0.049 -1.537
H -1.266 1.763 0.605

9
product, 118 kJ/mol relative to the reactant
O 0.661 0.333 1.463
C 0.784 -0.660 0.874
C -0.874 1.032 -1.288
O -1.725 0.981 -0.226
O 0.916 -1.655 0.298
Cl 3.041 -3.236 1.987
H -0.110 1.795 -1.303
H -1.297 0.644 -2.199
H -1.299 1.386 0.533

Bond lengths, start to saddle to product (Å; atoms in order): C2-C3 1.51, 2.14, 3.21; O5-Cl6 1.69, 2.36, 3.14